Loss of hydrogen fluoride, calculated (gas phase, electronic energies; products apart; closed-shell steps only; ±0.6 kcal/mol)

(barrier, reaction energy; kcal/mol)
FCC(F)CBr>>F.F/C=C\CBr  66.3  13.0
C=C(F)C(CC)NOC>>C=C=C(CC)NOC.F  76.1  25.0
N=CC(N)(F)C#CN>>F.N=CC(=N)C#CN  35.5  7.4
CCN(F)C(C)(N)CC>>CCN1NC1(C)CC.F  57.4  -1.9
C=C[C@](C)(F)[C@H]1N[C@@H]1O>>C=C=C(C)[C@H]1N[C@@H]1O.F  70.9  26.3
C=C[C@](S)(Br)[C@](O)(F)[C@@H](C)F>>C=C[C@@](O)(F)[C@@](S)(Br)C=C.F  59.9  14.7